Computed reactions and their energies (electronic energies, gas phase; reactants and products apart; closed-shell steps only)

Start: BC(=C)/C=C/C.SCC1=CCC1

| product | reaction energy (kcal/mol) | kind |
|---|---|---|
| BC1=C[C@@H](C)[C@]2(CS)CC[C@@H]2C1 | -47.2 ± 0.8 | [4+2] cycloaddition |
| B[C@@](C)(/C=C/C)[C@@H]1CC=C1CS | -17.2 ± 0.8 | addition |
| BC(=C)[C@@H](C=C)[C@@H]1CC[C@H]1CS | -21.9 ± 0.9 | addition |
| B/C(C)=C/[C@@H](C)[C@@H]1CC=C1CS | -25.1 ± 0.9 | addition |

* * *

Start: C[C@@H]1O[C@]1(C)[C@H](F)CN

| product | reaction energy (kcal/mol) | kind |
|---|---|---|
| C=C([C@H](C)O)[C@H](F)CN | -5.9 ± 0.6 |  |
| C=C[C@](C)(O)[C@H](F)CN | -6.7 ± 0.6 |  |
| CC(C)C(=O)C(F)CN | -20.4 ± 0.6 |  |
| C/C(=C(/F)CN)C(C)O | -8.1 ± 0.6 |  |

* * *

Start: CC(C)C1=CCN=CC1C

| product | reaction energy (kcal/mol) | kind |
|---|---|---|
| C#N.C=C/C(=C\C)C(C)C | +25.2 ± 0.7 | retro-[4+2] cycloaddition |
| CC(C)C1=CC=NCC1C | -2.6 ± 0.7 | [1,3] hydrogen shift |

* * *

Start: C1CC2(CS2)O1

| product | reaction energy (kcal/mol) | kind |
|---|---|---|
| S/C=C1\CCO1 | -1.1 ± 0.4 |  |
| S=CC1CCO1 | +4.0 ± 0.4 |  |
| [S-]CC1=[O+]CC1 | +44.3 ± 0.4 | ring opening |
| SCC1=CCO1 | +6.0 ± 0.4 |  |
| S=C1CCOC1 | -18.0 ± 0.4 |  |
| C=C.O=C1CS1 | +8.4 ± 0.4 | retro-[2+2] cycloaddition |
| C=C1CS1.C=O | +19.2 ± 0.4 | retro-[2+2] cycloaddition |
| S=C1CCCO1 | -32.2 ± 0.4 |  |

* * *

Start: CC1[C@@H](CO)S[C@@H]1CO

| product | reaction energy (kcal/mol) | kind |
|---|---|---|
| C/C=C\CO.OCC=S | +31.5 ± 0.7 | retro-[2+2] cycloaddition |
| C[C@@H](/C=C/O)[C@H](S)CO | +4.8 ± 0.6 |  |
| C/C=C/CO.OCC=S | +29.9 ± 0.7 | retro-[2+2] cycloaddition |
| C[C@@H]1C[C@H](O)S[C@@H]1CO | -13.9 ± 0.6 |  |
| C=O.C[C@@H]1CS[C@@H]1CO | +24.1 ± 0.6 | loss of formaldehyde |
| C[C@@H]1C[C@@H](O)S[C@@H]1CO | -12.1 ± 0.6 |  |

* * *

Start: C=C(C)/C(N)=C(\Br)OCO

| product | reaction energy (kcal/mol) | kind |
|---|---|---|
| C=C(C)C(N)C(=O)Br.C=O | +1.6 ± 0.7 | loss of formaldehyde |